Addition, calculated (electronic energies, gas phase; relative to separate molecules; closed-shell steps only; ±0.8 kcal/mol)

reaction energy in kcal/mol
C/C=C/OC=N.CCSC(F)=S → C=C[C@@H](OC=N)[C@](F)(S)SCC: -7.7
C#CC(=C)SN.S=NOC1CC1 → CC(=C=CC1(ON=S)CC1)SN: -32.2
Cc1noc(=O)c(=O)s1.O=C1CCC1=S → CC1=NOC(=O)C(O)(SC2=CCC2=O)S1: -17.4
CC1(F)CO1.Oc1ccco1 → O[C@@]1(C[C@]2(F)CO2)C=CCO1: -9.6
C#CN(C)CN.ONC(O)CF → C=C(ONC(O)CF)N(C)CN: -33.9
C=CC(S)C=S.O/C=N\O → O=CN(O)CCC(S)C=S: -25.7